Computed reactions, easiest found (electronic energies, gas phase; reactants and products apart; closed-shell steps only)

product, barrier, reaction energy (kcal/mol)

Start: N=CCC(F)(Cl)CCN
Cl.N=C/C=C(\F)CCN	52.4 ± 0.6	16.9 ± 0.6  (loss of hydrogen chloride)
Cl.N=CC/C(F)=C/CN	55.1 ± 0.6	19.5 ± 0.6  (loss of hydrogen chloride)
C=CC(F)(Cl)CC=N.N	59.8 ± 0.6	16.2 ± 0.6  (loss of ammonia)
F.N=C/C=C(/Cl)CCN	62.5 ± 0.7	13.1 ± 0.6  (loss of hydrogen fluoride)
F.N=CC/C(Cl)=C/CN	63.9 ± 0.6	16.2 ± 0.6  (loss of hydrogen fluoride)
N=CC(F)(CCl)CCN	75.0 ± 0.6	2.2 ± 0.6
CC(F)(Cl)CCN.[C-]#[NH+]	88.6 ± 0.6	21.4 ± 0.6
C=N.CC(F)(Cl)CC=N	106.3 ± 0.7	19.8 ± 0.6
C#N.CC(F)(Cl)CCN	109.1 ± 2.1	6.2 ± 0.6  (loss of hydrogen cyanide)


Start: C=C(CC)NC=N
C#N.CCC(C)=N	44.0 ± 0.5	9.3 ± 0.5  (loss of hydrogen cyanide)
C=C(CC)/N=C/N	44.9 ± 0.5	-1.5 ± 0.5  ([1,3] hydrogen shift)
C=C=CC.N=CN	59.9 ± 0.5	33.6 ± 0.5
C#CCC.N=CN	64.0 ± 0.5	34.3 ± 0.5
CC/C(C)=N\C=N	66.6 ± 0.5	0.6 ± 0.5  ([1,3] hydrogen shift)
CC/C(C)=N/C=N	77.9 ± 0.5	0.7 ± 0.5
CC1(NC=N)CC1	79.2 ± 2.1	8.8 ± 0.5


Start: C/C(N)=C(/CNS)PN
CC(=N)C(C[NH2+][S-])PN	26.3 ± 0.7	5.6 ± 0.6
C=C(N)C(=P)CNS.N	50.5 ± 0.6	31.0 ± 0.6  (loss of ammonia)


Start: CC(C)C(O)C(=O)S
CC(C)C(O)C(O)=S	32.3 ± 0.6	3.0 ± 0.6  ([1,3] hydrogen shift)
CC(C)[C@H]1O[C@@]1(O)S	57.4 ± 0.6	25.9 ± 0.6
C=CC.O/C=C(/O)S	65.8 ± 0.6	44.2 ± 0.6  (loss of propene)
CC(C)/C(O)=C(\O)S	73.2 ± 0.6	15.2 ± 0.6  ([1,3] hydrogen shift)
CC(C)=CC(=O)S.O	76.5 ± 0.6	10.5 ± 0.6  (loss of water)
CC(C)C(=O)C(=O)S.[H][H]	89.9 ± 0.6	25.2 ± 0.6  (loss of hydrogen)


Start: CC/C=N/CC.CC1C=C(Cl)N1
C/C=N/[C@H](CC)[C@]1(Cl)C[C@@H](C)N1	35.9 ± 0.9	-34.7 ± 0.8  (addition)


Start: COCC/C(O)=C1\CCOC1
C=C(CC=O)C(O)CCOC	69.8 ± 0.5	3.8 ± 0.5